[1,3] shift of a group, calculated barrier and reaction energy (gas phase, no zero-point energy; closed-shell steps only)

barrier, reaction energy in kcal/mol
CC#CN(C)/C(F)=C(\C)OC → CC#CC(C)(OC)/C(F)=N/C: 91.5 ± 2.2, -18.8 ± 0.8
C=C/N=C/OC → C=CN(C)C=O: 55.4 ± 0.4, -18.8 ± 0.4
C=C1CN1C(=O)CO → O=C(CO)N=C1CC1: 37.9 ± 2.1, -3.2 ± 0.6
C=C=C(C#COC)OBC → C=C=C(OBC)C(C)=C=O: 47.3 ± 2.2, -44.1 ± 0.7
COP1CCC(C)=C=N1 → COP1CCC1(C)C#N: 19.1 ± 0.7, -22.2 ± 0.7
CCC1=NC(C)CO1 → CCC(=O)N1CC1C: 59.9 ± 0.6, 16.6 ± 0.6
C=C(O)SSCC(C)(C)Br → CC(C)(Br)CSCC(O)=S: 46.8 ± 0.7, -6.4 ± 0.7
NC(=S)C1(N=O)CC1 → NC(=S)C1=NOCC1: 29.8 ± 2.1, -30.5 ± 0.6
C[C@H]1CC2=C[C@H]1NO2 → C[C@H]1CC(=O)[C@H]2N[C@@H]12: 6.2 ± 2.1, -104.3 ± 0.6
CC1ON1C(N)=C=O → CC1N=C(N)C(=O)O1: 12.1 ± 2.1, -97.8 ± 0.6
CO/C(O)=C(\Br)OC → COC(C)(Br)C(=O)O: 69.1 ± 0.6, -41.0 ± 0.6
C1=C[SiH2]OCON=1 → N#CC1OCO[SiH2]1: 13.0 ± 2.1, -57.5 ± 0.5
C#CN(NC)C(=S)OC → CNC=C=NC(=S)OC: 59.3 ± 2.1, -25.9 ± 0.6
CSCOOC1=CC=CC1O → CSCO[C@H]1C=C[C@H](O)C1=O: 9.1 ± 2.1, -66.6 ± 0.8
NOC(=S)C#CF → NOC(F)=C=C=S: 56.1 ± 0.5, -17.4 ± 0.5
C=C1OCC(F)C1=C → C=C1OCC=C1CF: 63.2 ± 0.6, -3.5 ± 0.6
CC1=CC(Br)C1(C)C → CC1(C)C=CC1(C)Br: 46.9 ± 0.6, 3.7 ± 0.6
O=C1SOC2SCC1=C2F → O=C1SOC=C(F)C12CS2: 9.3 ± 2.1, -51.6 ± 2.1
C=C1CN1C(=O)CO → C=C1CN=C(CO)O1: 52.9 ± 0.6, -27.0 ± 0.6
C=C=NO/C(=C\CC)OC → C=C=NC(CC)C(=O)OC: 7.4 ± 0.7, -66.2 ± 0.7
C=C1OC1(C)CC → CCC1(C)CC1=O: 28.2 ± 2.0, -4.2 ± 0.3